Easiest reactions found, calculated (electronic energies, gas phase; products apart; closed-shell steps only; machine-learned potential)

**C=CC/C(Br)=C(\C)Cl**

| product | barrier (kcal/mol) | reaction energy (kcal/mol) | kind |
|---|---|---|---|
| C=C(Cl)[C@]1(Br)C[C@@H]1C | 44 ± 1 | 5 ± 1 |  |
| C#C.C=C(Br)C(C)Cl | 73 ± 1 | 39 ± 1 | loss of acetylene |
| C=C=C(Br)CC=C.Cl | 75 ± 1 | 31 ± 1 | loss of hydrogen chloride |
| CC1CC(Cl)=C(Br)C1 | 88 ± 1 | -20 ± 1 |  |

**CS[C@@]1(C)[C@H]2C[C@@H]1N(C)O2**

| product | barrier (kcal/mol) | reaction energy (kcal/mol) | kind |
|---|---|---|---|
| CS[C@]1(C)[C]N(C)O[C@@H]1C | 58 ± 1 | 0 ± 1 |  |
| C=C1[C@H]2C[C@@H]1N(C)O2.CS | 78 ± 2 | 28 ± 1 | loss of methanethiol |

**CC1(C)COCC1=C=O**

| product | barrier (kcal/mol) | reaction energy (kcal/mol) | kind |
|---|---|---|---|
| C=C1C(=O)OCC1(C)C | 64 ± 1 | -27 ± 1 | [1,3] shift of a group |
| C=C(C=O)C(C)(C)C=O | 65 ± 1 | -6 ± 1 |  |
| C=C(C)COCC#CO | 67 ± 1 | 48 ± 1 |  |
| CC(=C=O)C(C)(C)C=O | 73 ± 2 | -5 ± 1 |  |
| C=C(C)COCC=C=O | 80 ± 1 | 16 ± 1 |  |
| CC(C)=COCC=C=O | 86 ± 2 | 14 ± 1 |  |
| CC(=O)C1=C(C)COC1 | 86 ± 1 | -10 ± 1 | [1,3] shift of a group |
| C[C@]12COC[C@@H]1C(=O)C2 | 91 ± 1 | 22 ± 1 |  |